Addition: 25 computed examples (gas phase, electronic energies; relative to separate molecules; closed-shell steps only)

barrier, reaction energy in kcal/mol
O=C/C=C\F.O=NSN1CC1 | O=NSN1C[C@H]1[C@H](F)/C=C\O | 51 ± 1 | -20 ± 1
C=C(O)O.CON1C=CC1 | CON1CCC1CC(=O)O | 16 ± 1 | -58 ± 1
CC(C=O)NN.C[SiH2]N(C)C | C[C@H](NN)[C@@H](O)C[SiH2]N(C)C | 76 ± 1 | -12 ± 1
C=C1C(C)N1C.FC1=C(CS)P1 | C[C@H]1[C@H](C[C@]2(CS)P=C2F)N1C | 25 ± 1 | -41 ± 1
C=C(Br)N=C=N.CC1=CC=CC1 | CC1=CC=C[C@H]1[C@](C)(Br)N=C=N | 34 ± 1 | -27 ± 1
CC1=CNNS1.NC/C(S)=C/F | C[C@]1([C@H](F)C(=S)CN)CNNS1 | 23 ± 1 | -26 ± 1
CC(Br)SC=S.OB1OCC1=S | C[C@H](Br)S[C@@H](S)OB1OCC1=S | 39 ± 1 | -5 ± 1
CC(N)(F)[SiH3].O=C=C1CC1F | C[C@](N)(F)[SiH2][C@]1(C=O)C[C@H]1F | 30 ± 1 | -44 ± 1
CC1=CCCP1.NC(=S)CO | C[C@]1([C@@](N)(S)CO)C=CCP1 | 39 ± 1 | -3 ± 1
CN/N=C\C#N.N=C([SiH3])CO | CNN(C=C=N)[SiH2]C(=N)CO | 71 ± 1 | -2 ± 1
C=C=CCCP.CO/C(Br)=C/O | C=C(CCCP)C(Br)(C=O)OC | 28 ± 1 | -44 ± 1
BC#CC1CN1.C1=NPCC1 | BC(=C=C1CN1)C1CCPN1 | 36 ± 1 | -6 ± 1
C1=NCON=C1.C=CN(C)PF | C/[N+](=C/CN1C=C[N-]CO1)PF | 32 ± 1 | 29 ± 2
CO/C(F)=N/O.SC1=CSCN1 | CO[C@](F)(NO)[C@H]1SCNC1=S | 15 ± 1 | -34 ± 1
CC/C=C(/Cl)Br.NO[C@H]1N[C@@H]1F | CCC[C@@](Cl)(Br)N1[C@H](F)[C@H]1ON | 64 ± 1 | -21 ± 1
C=C1O/C1=C\S.C=NC1C=C1 | C=C1O[C@H]1[C@H](S)CN=C1C=C1 | 41 ± 1 | -35 ± 1
C/N=C/N(C)O.O=CC(Cl)CS | CN(O)CN(C)SCC(Cl)C=O | 84 ± 1 | 1 ± 1
CC/C(F)=C/S.OCC1=C(PS)OO1 | CC[C@H](F)[C@@H](S)[C@@]1(CO)OO/C1=P\S | 28 ± 1 | -31 ± 1
C=C(N)C=C=N.CC(F)OC#N | CC(F)OC(=N)CC(=N)C=C=N | 17 ± 1 | -30 ± 1
Cl/C=C/Cl.S=NC#CS | S=C=C(N=S)C(Cl)CCl | 12 ± 2 | -45 ± 2
C=C=NC(=C)F.O=NCC(S)S | C=C(F)[N-]C(=C)[N+](=O)CC(S)S | 12 ± 1 | -8 ± 2
BCCC(C)C.N#CC1=NC1=N | CC(C)CCBC1(C#N)N=C1N | 48 ± 1 | -57 ± 1
CC1=N[C]OC1.SC1N=CCS1 | CC1=N[C@H](S[C@@H]2N=CCS2)OC1 | 4 ± 1 | -60 ± 1
C=NC1SC1=O.CO[SiH](C)S | C=N[C@H]1S[C@]1(O)S[Si@H](C)OC | 39 ± 1 | -11 ± 1
CN/N=C\C#N.N=C([SiH3])CO | CNNC=C=N[SiH2]C(=N)CO | 65 ± 1 | -3 ± 1